Computed activation energies (gas phase, no zero-point energy; closed-shell steps only; from a machine-learned potential)

# CNC(F)CCl
→ CN/C=C/Cl.F: activation energy 45.6 ± 0.4 kcal/mol  (loss of hydrogen fluoride)
→ C/N=C\CCl.F: activation energy 46.2 ± 0.4 kcal/mol  (loss of hydrogen fluoride)
→ C/N=C/CCl.F: activation energy 46.9 ± 0.5 kcal/mol  (loss of hydrogen fluoride)
→ CN/C=C\Cl.F: activation energy 71.0 ± 0.4 kcal/mol  (loss of hydrogen fluoride)
→ C=C(F)NC.Cl: activation energy 72.4 ± 0.4 kcal/mol  (loss of hydrogen chloride)
→ C/N=C\F.CCl: activation energy 93.9 ± 0.4 kcal/mol  (loss of chloromethane)
→ CF.N=CCCl: activation energy 97.1 ± 0.5 kcal/mol  (loss of fluoromethane)
→ C/N=C/F.CCl: activation energy 109.8 ± 0.4 kcal/mol  (loss of chloromethane)

* * *

# CC(NN)OCBCO
→ C.N/N=C/OCBCO: activation energy 90.4 ± 2.1 kcal/mol  (loss of methane)

* * *

# C=C(C)CN(CC)C(=S)OC
→ C=C(C)CS/C(=N\CC)OC: activation energy 50.6 ± 0.8 kcal/mol  ([3,3] sigmatropic shift)
→ C=C.C=C(C)C/N=C(/S)OC: activation energy 62.2 ± 0.8 kcal/mol  (loss of ethylene)
→ C=C1CSC(OC)N(CC)C1: activation energy 66.9 ± 0.8 kcal/mol
→ C=C=C.CCN(C)C(=S)OC: activation energy 101.5 ± 0.8 kcal/mol

* * *

# CCCC(PC)/C(C)=C/S
→ CCC[C@H](PC)[C@@H](C)C=S: activation energy 47.8 ± 0.7 kcal/mol
→ C/P=C/C(C)=C/S.CCC: activation energy 74.8 ± 2.1 kcal/mol